Lowest calculated barriers found (gas phase, no zero-point energy; products apart; machine-learned potential, ±3 kJ/mol)

# COP(=O)(O)OCCO
  COP1(O)(O)OCCO1   Ea = 112 kJ/mol   reaction energy 38 kJ/mol
  COP1(=O)OCCO1.O   Ea = 254 kJ/mol   reaction energy 55 kJ/mol  (loss of water)
  COP1(O)(O)OCC1O   Ea = 260 kJ/mol   reaction energy 158 kJ/mol
  COP1(O)(O)OC1CO   Ea = 319 kJ/mol   reaction energy 208 kJ/mol

# COP(=O)(O)OCC(=O)O
  COP1(O)(O)OCC(=O)O1   Ea = 86 kJ/mol   reaction energy 42 kJ/mol
  COP1(=O)OCC(O)(O)O1   Ea = 126 kJ/mol   reaction energy 58 kJ/mol
  COP(=O)(O)OC=C(O)O   Ea = 177 kJ/mol   reaction energy 99 kJ/mol
  COP1(=O)OCC(=O)O1.O   Ea = 213 kJ/mol   reaction energy 75 kJ/mol  (loss of water)

# COP(=O)(O)OCC#N
  COP1(=O)OCC(=N)O1   Ea = 221 kJ/mol   reaction energy 0 kJ/mol
  COP1(O)(O)OC1C#N   Ea = 229 kJ/mol   reaction energy 176 kJ/mol
  C/N=C1/COP(=O)(O)O1   Ea = 329 kJ/mol   reaction energy -27 kJ/mol

# COP(=O)(O)OC[Si](C)(C)C
  C[OH+]P(=O)([O-])OC[Si](C)(C)C   Ea = 180 kJ/mol   reaction energy 126 kJ/mol  ([1,3] hydrogen shift)
  COP1(C)(O)OC[Si](C)(C)O1   Ea = 238 kJ/mol   reaction energy 29 kJ/mol
  CC[Si](C)(C)OP(=O)(O)OC   Ea = 263 kJ/mol   reaction energy -176 kJ/mol
  COP1(O)(O)OC1[Si](C)(C)C   Ea = 267 kJ/mol   reaction energy 178 kJ/mol
  C[Si](C)(C)COP1(O)(O)CO1   Ea = 277 kJ/mol   reaction energy 201 kJ/mol